Calculated reactions, lowest barriers found (gas phase, no zero-point energy; products apart; from a machine-learned potential)

{"reactant": "CNC1=C(O)OCPO1", "reactions_kcal_mol": [{"product": "C=P.CNC(=O)C(=O)O", "barrier": 32, "reaction_energy": -9, "error": 1, "type": "retro-[4+2] cycloaddition"}, {"product": "CNC(=O)C1(O)OCP1", "barrier": 42, "reaction_energy": -6, "error": 2, "type": "[1,3] shift of a group"}, {"product": "CNC(=C=O)OPCO", "barrier": 54, "reaction_energy": 22, "error": 1}, {"product": "C.N=C1OPCOC1=O", "barrier": 70, "reaction_energy": -11, "error": 2, "type": "loss of methane"}]}